Calculated reactions, lowest barriers found (gas phase, electronic energies; products apart, ions in contact; machine-learned potential)

{"reactant": "CP(C)/C(CC1CC1)=N/O", "reactions_kcal_mol": [{"product": "CP(C)/C(CC1CC1)=[NH+]/[O-]", "barrier": 55, "reaction_energy": 7, "error": 1, "type": "[1,2] hydrogen shift"}, {"product": "CP(C)[N+]#CCC1CC1.[OH-]", "barrier": 56, "reaction_energy": 36, "error": 1, "type": "loss of hydroxide"}, {"product": "CP(C)N=C=CC1CC1.O", "barrier": 70, "reaction_energy": -12, "error": 1, "type": "loss of water"}, {"product": "CC/C=C/C(=N\\O)P(C)C", "barrier": 76, "reaction_energy": -11, "error": 2}, {"product": "C1CC1.C=C(N=O)P(C)C", "barrier": 87, "reaction_energy": 42, "error": 1}]}


{"reactant": "N#Cc1ccc(C/C(=N/O)C2CO2)cc1", "reactions_kcal_mol": [{"product": "N#Cc1ccc(C/C(=C/CO)N=O)cc1", "barrier": 36, "reaction_energy": 5, "error": 1}]}


{"reactant": "C/C(=N/O)c1ccncc1", "reactions_kcal_mol": [{"product": "C/C(N=O)=C1\\C=CN=CC1", "barrier": 49, "reaction_energy": 39, "error": 2, "type": "[1,5] hydrogen shift"}]}


{"reactant": "N#CC/C(CS)=N/O", "reactions_kcal_mol": [{"product": "C=C(CC#N)N=O.S", "barrier": 54, "reaction_energy": 37, "error": 1, "type": "loss of hydrogen sulfide"}, {"product": "O/N=C1/C[C]NSC1", "barrier": 66, "reaction_energy": 47, "error": 1}]}